Calculated reactions (gas phase, electronic energies; closed-shell steps only; machine-learned potential)

reaction, barrier (eV)
N=CC(O)(/C=C(/N)O)PNN >> NNP[C@]1(O)[C@@H](C(N)=O)[C@H]1N  0.36 ± 0.03
N=CC(O)(/C=C(/N)O)PNN >> N.N=CC(O)(C=C=O)PNN  1.90 ± 0.03
N=CC(O)(/C=C(/N)O)PNN >> N=C[C@]1(O)[C@@H]([C@@H](N)O)P1NN  2.00 ± 0.03
CSC([SiH3])(CN)CC=O >> CS[C@]1([SiH3])CN[C@@H](O)C1  2.32 ± 0.03
CSC([SiH3])(CN)CC=O >> CS[SiH2]C(CN)CC=O  2.74 ± 0.03
CSC([SiH3])(CN)CC=O >> C=CO.CSC(=[SiH2])CN  3.02 ± 0.03
CSC([SiH3])(CN)CC=O >> CSC([SiH3])(/C=C\O)CN  3.09 ± 0.03
CSC([SiH3])(CN)CC=O >> CSC(C)([SiH3])CNC=O  3.11 ± 0.03
N[C@H]1C[C@@H]2C[C@H]1C2 >> C=CCC(N)C=C  2.74 ± 0.09
N[C@H]1C[C@@H]2C[C@H]1C2 >> C[C@@H]1CC=C[C@@H]1N  2.92 ± 0.09
N[C@H]1C[C@@H]2C[C@H]1C2 >> C1=C[C@@H]2C[C@H]1C2.N  3.23 ± 0.02
N[C@H]1C[C@@H]2C[C@H]1C2 >> C[C@@H]1C[C@H](C=N)C1  4.06 ± 0.02
N[C@H]1C[C@@H]2C[C@H]1C2 >> [NH3+][CH-]CC1C=CC1  4.10 ± 0.02
N[C@H]1C[C@@H]2C[C@H]1C2 >> N=CCC1CCC1  4.14 ± 0.02
CCNC1(C)CC=C1C >> C=C/C(C)=C(\C)NCC  1.25 ± 0.03
CCNC1(C)CC=C1C >> CC1=C(C)CC1.CC=N  2.42 ± 0.03
CCNC1(C)CC=C1C >> C/C=C/C/C(C)=N/CC  2.63 ± 0.03
CCNC1(C)CC=C1C >> CC[NH2+]C1(C)C=C[C-]1C  2.97 ± 0.03
CNC(C)(O)NOC >> CN.CONC(C)=O  1.70 ± 0.02
CNC(C)(O)NOC >> CN/C(C)=N\OC.O  1.72 ± 0.02
CNC(C)(O)NOC >> C/N=C(/C)NOC.O  2.05 ± 0.02
CNC(C)(O)NOC >> CN.CO/N=C(\C)O  2.28 ± 0.02
O=C1COC2=N[C@H](S)[C@@H]1C2 >> O=C1CO[C@]2(/N=C/S)C[C@H]12  1.49 ± 0.03
O=C1COC2=N[C@H](S)[C@@H]1C2 >> O=C1COC2=[NH+][C@H]([S-])[C@@H]1C2  2.04 ± 0.04
O=C1COC2=N[C@H](S)[C@@H]1C2 >> O=C1COC2=CC1C=N2.S  2.29 ± 0.03
O=C1COC2=N[C@H](S)[C@@H]1C2 >> O[C@@]12CO[C@]13C[C@H]2C(S)=N3  2.89 ± 0.03
O=C1COC2=N[C@H](S)[C@@H]1C2 >> O=C1CC/C(=N\C=S)OC1  2.94 ± 0.03
O=C1COC2=N[C@H](S)[C@@H]1C2 >> OC1=COC2=N[C@H](S)[C@@H]1C2  3.12 ± 0.03
O=C1COC2=N[C@H](S)[C@@H]1C2 >> O=CCOC1=NC(S)C=C1  3.54 ± 0.03